Calculated reactions, lowest barriers found (gas phase, no zero-point energy; products apart; ±0.7 kcal/mol)

Start: CC#C/C(F)=C/CP(C)F
→ C=CC(F)C#CC.C=PF: barrier 52.2 kcal/mol; ΔE 35.2 kcal/mol
→ C=PC/C=C(\F)C#CC.F: barrier 67.7 kcal/mol; ΔE 43.7 kcal/mol  (loss of hydrogen fluoride)
→ C=C=C=C(F)CCP(C)F: barrier 71.6 kcal/mol; ΔE 13.8 kcal/mol  ([1,5] hydrogen shift)
→ C=C=C=C=CCP(C)F.F: barrier 82.2 kcal/mol; ΔE 32.4 kcal/mol  (loss of hydrogen fluoride)